Calculated reaction path (gas phase, electronic energies; machine-learned potential, ±0.6 kcal/mol)

C/C(O)=C(\NO)C(C)N → C/C=C(/NO)C(C)=O.N (loss of ammonia)

21
reactant, positions in Å
C 1.81 1.36 1.46
C 0.93 0.28 0.93
O 1.16 -0.91 1.56
C 0.03 0.40 -0.06
N -0.10 1.58 -0.83
O -1.32 2.28 -0.41
C -0.83 -0.73 -0.58
C -0.09 -1.53 -1.64
N -1.20 -1.63 0.53
H 1.48 2.35 1.17
H 1.81 1.30 2.55
H 2.84 1.21 1.13
H 0.42 -1.51 1.32
H 0.64 2.23 -0.59
H -1.75 2.45 -1.25
H -1.71 -0.28 -1.03
H -0.73 -2.32 -2.06
H 0.80 -2.00 -1.22
H 0.21 -0.87 -2.45
H -1.69 -2.44 0.17
H -1.83 -1.15 1.16

21
transition state, 28 kcal/mol above the reactant
C 1.89 1.36 1.29
C 1.13 0.23 0.65
O 1.31 -0.92 1.10
C 0.23 0.48 -0.44
N -0.40 1.74 -0.61
O -1.30 1.95 0.57
C -0.45 -0.60 -1.05
C 0.23 -1.86 -1.50
N -1.49 -1.29 0.39
H 1.45 2.34 1.12
H 1.94 1.18 2.36
H 2.90 1.36 0.90
H -0.70 -1.50 1.00
H 0.28 2.47 -0.49
H -2.04 2.43 0.17
H -1.25 -0.27 -1.70
H -0.49 -2.64 -1.72
H 0.95 -2.21 -0.77
H 0.76 -1.63 -2.43
H -2.11 -2.08 0.30
H -1.97 -0.47 0.75

21
product, 6 kcal/mol relative to the reactant
C 1.74 1.34 1.44
C 0.93 0.27 0.76
O 0.84 -0.85 1.22
C 0.26 0.64 -0.53
N -0.14 2.00 -0.72
O -0.90 2.41 0.44
C 0.06 -0.21 -1.54
C 0.45 -1.65 -1.63
N -2.06 -2.10 0.63
H 1.08 2.15 1.77
H 2.24 0.90 2.30
H 2.47 1.76 0.75
H -1.12 -1.83 0.92
H 0.67 2.61 -0.68
H -1.78 2.55 0.06
H -0.43 0.22 -2.41
H -0.44 -2.27 -1.50
H 1.16 -1.93 -0.87
H 0.86 -1.86 -2.62
H -2.38 -2.80 1.29
H -2.64 -1.28 0.78

Bond lengths, start to saddle to product (Å; atoms in order): O3-H13 0.98, 2.09, 2.21; C7-N9 1.47, 1.90, 3.57; N9-H13 1.81, 1.02, 1.01


C[C@@H]1PO[C@H]1CF → C/C=C/CF.O=P (retro-[2+2] cycloaddition)

15
reactant, positions in Å
C 0.49 -1.20 -1.54
C 0.62 -0.37 -0.27
P 0.69 -1.35 1.31
O -0.87 -0.75 1.40
C -0.72 0.16 0.28
C -0.64 1.59 0.73
F -1.85 1.99 1.26
H 0.18 -0.59 -2.38
H -0.26 -1.99 -1.40
H 1.43 -1.68 -1.79
H 1.38 0.40 -0.38
H 1.39 -0.36 2.06
H -1.57 0.03 -0.39
H -0.42 2.23 -0.12
H 0.12 1.71 1.50

15
transition state, 44 kcal/mol above the reactant
C 0.50 -1.19 -1.63
C 0.59 -0.24 -0.47
P 0.55 -1.27 1.32
O -0.91 -0.97 1.73
C -0.59 0.30 0.08
C -0.64 1.60 0.80
F -1.89 1.84 1.30
H 0.42 -0.66 -2.58
H -0.37 -1.84 -1.53
H 1.38 -1.83 -1.67
H 1.47 0.38 -0.39
H 1.32 -0.17 1.86
H -1.55 -0.10 -0.22
H -0.41 2.38 0.06
H 0.09 1.63 1.60

15
product, 13 kcal/mol relative to the reactant
C 1.01 -0.75 -1.66
C 0.55 0.14 -0.56
P -0.04 -1.44 1.72
O 0.30 -0.48 2.80
C -0.74 0.34 -0.23
C -1.21 1.37 0.74
F -2.39 0.93 1.33
H 1.43 -0.15 -2.47
H 0.18 -1.33 -2.07
H 1.79 -1.43 -1.33
H 1.31 0.70 -0.01
H 1.22 -1.70 1.04
H -1.52 -0.19 -0.77
H -1.44 2.30 0.22
H -0.48 1.54 1.53

Changing bonds at start, saddle and product (Å; atoms numbered as listed): C2-P3 1.87, 2.06, 2.83; O4-C5 1.45, 2.11, 3.31